Lowest calculated barriers found (gas phase, no zero-point energy; reactants and products apart; closed-shell steps only; machine-learned potential)

BO.SCBr
  [OH2+][BH2-]SCBr   activation energy 86 ± 1 kJ/mol, reaction energy -13 ± 1 kJ/mol
  OBSCBr.[H][H]   activation energy 98 ± 1 kJ/mol, reaction energy -62 ± 1 kJ/mol

---

CC1CCCOC1=C=O
  C=CCC(C)C(=O)C=O   activation energy 237 ± 2 kJ/mol, reaction energy -22 ± 2 kJ/mol
  C=CCCCOC#CO   activation energy 301 ± 2 kJ/mol, reaction energy 233 ± 2 kJ/mol
  C=CCC(C)C(O)=C=O   activation energy 323 ± 2 kJ/mol, reaction energy 52 ± 2 kJ/mol
  CC(C#CO)CCC=O   activation energy 333 ± 2 kJ/mol, reaction energy 94 ± 2 kJ/mol
  CC(C=C=O)CCC=O   activation energy 356 ± 9 kJ/mol, reaction energy -24 ± 2 kJ/mol